Lowest calculated barriers found (gas phase, electronic energies; reactants and products apart)

O[C@H]1[C@H]2O[C@@H]12
→ O=C/C=C/O: Ea = 81 ± 1 kJ/mol, ΔE -256 ± 1 kJ/mol
→ O=CC1[CH-][OH+]1: Ea = 165 ± 1 kJ/mol, ΔE 105 ± 1 kJ/mol
CCCC(C)(C#CN)C(=O)O
→ CCCC(C)=C=CN.O=C=O: Ea = 173 ± 3 kJ/mol, ΔE -41 ± 3 kJ/mol
→ CCCC1(C)C(=C=N)C1(O)O: Ea = 216 ± 3 kJ/mol, ΔE 131 ± 3 kJ/mol
→ CCCC(C)C#CN.O=C=O: Ea = 312 ± 3 kJ/mol, ΔE -26 ± 3 kJ/mol
→ CCCC(C)(C=C=N)C(=O)O: Ea = 319 ± 3 kJ/mol, ΔE -49 ± 3 kJ/mol
C=C/C(C)=N\C1ON1C(=C)Br
→ C=C/C(C)=N\C1N=C(Br)CO1: Ea = 109 ± 9 kJ/mol, ΔE -239 ± 3 kJ/mol
→ C=C/C(C)=N\C=[N+](\[O-])C(=C)Br: Ea = 120 ± 3 kJ/mol, ΔE -14 ± 3 kJ/mol
→ C=C/C(C)=N\C(=O)/N=C(\C)Br: Ea = 122 ± 9 kJ/mol, ΔE -307 ± 3 kJ/mol
→ C=C(Br)N1O/C1=N\C(C)=C/C: Ea = 167 ± 3 kJ/mol, ΔE 3 ± 3 kJ/mol
CC[C@@](C)(CCCl)[C@](C)(O)F
→ CCC(C)(CCCl)C(C)=O.F: Ea = 165 ± 3 kJ/mol, ΔE 38 ± 3 kJ/mol
→ C=C[C@](C)(CC)[C@](C)(O)F.Cl: Ea = 246 ± 3 kJ/mol, ΔE 76 ± 3 kJ/mol
→ C=C(F)C(C)(CC)CCCl.O: Ea = 316 ± 3 kJ/mol, ΔE 91 ± 3 kJ/mol
→ C.CCC(C)(CCCl)C(=O)F: Ea = 357 ± 3 kJ/mol, ΔE 10 ± 3 kJ/mol
→ C=C(O)F.CCC(C)CCCl: Ea = 477 ± 3 kJ/mol, ΔE 119 ± 3 kJ/mol
C/C(O)=C\OC1CCSC1
→ C1=CSCC1.CC(O)C=O: Ea = 209 ± 3 kJ/mol, ΔE 31 ± 3 kJ/mol
→ C[C@@](O)(C=O)[C@@H]1CCSC1: Ea = 244 ± 9 kJ/mol, ΔE -74 ± 3 kJ/mol
→ C[C@@](O)(C=O)[C@H]1CCSC1: Ea = 332 ± 9 kJ/mol, ΔE -73 ± 3 kJ/mol
→ CC(O)C=O.[CH-]1C2CC[S+]12: Ea = 365 ± 3 kJ/mol, ΔE 311 ± 3 kJ/mol
→ C.O=C=COC1CCSC1: Ea = 397 ± 3 kJ/mol, ΔE 109 ± 3 kJ/mol
C=C/C=C/OC(C)=O.[CH2-][S+](C)C
→ C=C[CH-]C(C[S+](C)C)OC(C)=O: Ea = 84 ± 4 kJ/mol, ΔE -4 ± 4 kJ/mol
O=C1CN=C1P
→ C=NC#[PH2].[C-]#[O+]: Ea = 164 ± 2 kJ/mol, ΔE 116 ± 2 kJ/mol
→ OC12CN1C2=P: Ea = 205 ± 2 kJ/mol, ΔE 135 ± 2 kJ/mol
→ O=C1CNC1=P: Ea = 210 ± 2 kJ/mol, ΔE -16 ± 2 kJ/mol
→ [C-]#[N+]CC(=O)P: Ea = 214 ± 3 kJ/mol, ΔE -7 ± 2 kJ/mol
→ O=C1CN2PC12: Ea = 216 ± 9 kJ/mol, ΔE 4 ± 2 kJ/mol
→ OC1=CN=C1P: Ea = 403 ± 2 kJ/mol, ΔE 182 ± 2 kJ/mol
C[C@@H]1O[C@]1(N)CN
→ CC(O)/C(N)=C/N: Ea = 181 ± 2 kJ/mol, ΔE -41 ± 2 kJ/mol
→ CC(O)C(=N)CN: Ea = 234 ± 2 kJ/mol, ΔE -46 ± 2 kJ/mol
→ CC(N)C(=O)CN: Ea = 238 ± 2 kJ/mol, ΔE -70 ± 2 kJ/mol
→ C=CC(N)(O)CN: Ea = 259 ± 2 kJ/mol, ΔE -41 ± 2 kJ/mol
→ C/C(O)=C(/N)CN: Ea = 289 ± 2 kJ/mol, ΔE -49 ± 2 kJ/mol